Calculated reactions, lowest barriers found (gas phase, electronic energies; relative to separate molecules; products apart, ions in contact; closed-shell steps only; from a machine-learned potential)

From C=CC(C)CCCO
1. C/C=C\C.C=CCO; barrier 61.3 ± 0.3 kcal/mol; energy change +23.5 ± 0.3 kcal/mol
2. CC1CCCOCC1; barrier 69.6 ± 0.3 kcal/mol; energy change -8.7 ± 0.3 kcal/mol
3. C=CCC(C)C=C.O; barrier 72.3 ± 0.3 kcal/mol; energy change +11.5 ± 0.3 kcal/mol  (loss of water)
4. C[C@@H]1C[C@H]1CCCO; barrier 85.3 ± 2.0 kcal/mol; energy change +5.3 ± 0.3 kcal/mol
5. C=CC(C)CC.C=O; barrier 93.5 ± 0.4 kcal/mol; energy change +18.1 ± 0.3 kcal/mol  (loss of formaldehyde)
6. C=C1CCCC1C.O; barrier 103.8 ± 0.3 kcal/mol; energy change -7.1 ± 0.3 kcal/mol  (loss of water)
7. C[C@@H]1CC[C@@H](CO)C1; barrier 104.8 ± 0.3 kcal/mol; energy change -16.8 ± 0.3 kcal/mol

From OC(O)C1(F)CCC(S)=NO1
1. OC(O)C1(F)CCC(=S)NO1; barrier 31.1 ± 0.8 kcal/mol; energy change +0.7 ± 0.8 kcal/mol  ([1,3] hydrogen shift)
2. O.O=CC1(F)CCC(S)=NO1; barrier 46.5 ± 0.8 kcal/mol; energy change +14.4 ± 0.8 kcal/mol  (loss of water)
3. F.OC(O)=C1CCC(S)=NO1; barrier 62.9 ± 0.8 kcal/mol; energy change +20.5 ± 0.8 kcal/mol  (loss of hydrogen fluoride)
4. O=NC(S)CCC(F)=C(O)O; barrier 87.5 ± 0.8 kcal/mol; energy change +36.9 ± 0.8 kcal/mol
5. CCC(F)(ON=C=S)C(O)O; barrier 90.5 ± 0.8 kcal/mol; energy change +18.6 ± 0.8 kcal/mol

From C=CC1(O)C=C1F
1. C=CC(=O)C(=C)F; barrier 20.6 ± 0.5 kcal/mol; energy change -47.6 ± 0.5 kcal/mol
2. C=C/C(O)=C\[C]F; barrier 23.0 ± 0.5 kcal/mol; energy change +3.0 ± 0.5 kcal/mol  (ring opening)
3. C=C/C(O)=C/[C]F; barrier 26.0 ± 0.5 kcal/mol; energy change -2.6 ± 0.5 kcal/mol  (ring opening)
4. C=CC1=CC1(O)F; barrier 54.5 ± 0.6 kcal/mol; energy change -16.0 ± 0.5 kcal/mol  ([1,3] shift of a group)

From C=C(CCBr)CC(C)S
1. C=C(C)CCBr.CC=S; barrier 40.3 ± 0.7 kcal/mol; energy change +21.6 ± 0.6 kcal/mol
2. C[C@@H]1C[C@@](C)(CCBr)S1; barrier 47.9 ± 2.1 kcal/mol; energy change -6.3 ± 0.6 kcal/mol
3. Br.C=CC(=C)CC(C)S; barrier 56.4 ± 0.7 kcal/mol; energy change +16.8 ± 0.7 kcal/mol  (loss of hydrogen bromide)
4. C=C(C)CCBr.C=CS; barrier 60.0 ± 0.6 kcal/mol; energy change +24.3 ± 0.6 kcal/mol
5. C.C=C(CC=S)CCBr; barrier 92.2 ± 2.1 kcal/mol; energy change +20.9 ± 0.6 kcal/mol  (loss of methane)

From C=CC1=C(C)C(S)(N=O)CO1
1. C=CC1=C(C)C(=[SH+])CO1.[N-]=O; barrier 21.6 ± 2.2 kcal/mol; energy change +18.6 ± 2.1 kcal/mol  (dissociation)
2. C=CC1=C(C)C([S-])([NH+]=O)CO1; barrier 23.5 ± 0.8 kcal/mol; energy change +12.8 ± 0.8 kcal/mol  ([1,3] hydrogen shift)
3. C=C1/C(=C\C)OCC1(S)N=O; barrier 44.0 ± 0.8 kcal/mol; energy change +6.4 ± 0.8 kcal/mol  ([1,5] hydrogen shift)
4. C=C[C@@]12OC[C@@](N=O)(S1)[C@@H]2C; barrier 44.2 ± 0.8 kcal/mol; energy change +16.1 ± 0.8 kcal/mol
5. C[C@@]12CC=C1OC[C@]2(S)N=O; barrier 58.0 ± 0.8 kcal/mol; energy change +27.9 ± 0.8 kcal/mol  (ring closure (ring of 4))
6. C=C/C(OC)=C(\C)C(=S)N=O; barrier 80.2 ± 0.8 kcal/mol; energy change +21.8 ± 0.8 kcal/mol

From C=C/N=N/S.C[C@@H](N)[C@H](S)Br
1. C[C@@H](NC/C=N\NS)[C@H](S)Br; barrier 27.8 ± 0.8 kcal/mol; energy change -9.3 ± 0.8 kcal/mol  (addition)